Isomers, calculated energies in kcal/mol (gas phase, no zero-point energy; best shapes found)

| isomer | energy |
|---|---|
| O=C(Br)OCCC(=S)NO | 0.0 |
| O=C(Br)SC1(O)CCON1 | 7.6 ± 0.7 |
| O=C(Br)S/C(CCO)=N\O | 8.5 ± 0.7 |
| O=C(Br)SC1(NO)CCO1 | 25.8 ± 0.7 |

| isomer | energy |
|---|---|
| COC1=CC(=S)OCC1C | 0.0 |
| COC1=C(C=S)OCC1C | 21.5 ± 0.7 |
| CSC#CC(=O)C(C)CO | 24.2 ± 0.7 |
| COC(=C=C=S)C(C)CO | 32.5 ± 0.7 |
| CO[C@]1(C=C=S)OC[C@H]1C | 36.4 ± 0.7 |
| C=[O+][C@H](C#C[S-])[C@@H](C)CO | 92.1 ± 2.1 |

| isomer | energy |
|---|---|
| C[C@H](Cl)[C@@](C)(O)C=O | 0.0 |
| CC(C)C(O)(Cl)C=O | 0.0 |
| C[C@H]1C[C@H](O)[C@@]1(O)Cl | 10.2 ± 0.6 |

| isomer | energy |
|---|---|
| O=C1CC[C@H]2C(=O)N=C[C@@H]12 | 0.0 |
| O=C=N[C@]12C[C@H]1CCC2=O | 10.7 ± 0.7 |
| O=C1CCC2CC1=NC2=O | 35.3 ± 0.7 |
| C=C1C(=O)CCC2C(=O)N12 | 43.0 ± 0.7 |
| O=C1N=C2CC1CC=C2O | 50.2 ± 0.7 |
| O=C1CCC2C=C1N=C2O | 53.7 ± 0.7 |
| O=C1[C@H]2C[C@@H]3C[C@]12N=C3O | 66.8 ± 0.7 |

| isomer | energy |
|---|---|
| C=C1CCNCN1C(=O)CO | 0.0 |
| CC1=CCNCN1C(=O)CO | 1.3 ± 0.8 |
| C=N[C@H]1C[C@H](C)N=C(CO)O1 | 7.8 ± 0.8 |
| C=NCC/C(C)=N\C(=O)CO | 14.6 ± 0.8 |
| C=NC/C=C(C)\N=C(/O)CO | 21.0 ± 0.8 |
| C=NCC/C(C)=N\C(O)=C/O | 30.2 ± 0.8 |
| C=NCC/C(C)=N\C1(O)CO1 | 42.1 ± 0.8 |

| isomer | energy |
|---|---|
| C=C(C)C(Cl)C[O-] | 0.0 |
| [CH2-]/C(C)=C(\Cl)CO | 7.0 ± 0.5 |
| [CH2-]/C(C)=C(/Cl)CO | 8.0 ± 0.5 |
| C=C([CH2-])C(Cl)CO | 9.1 ± 0.5 |
| [CH-]=C(C)C(Cl)CO | 16.9 ± 0.5 |